Calculated reactions, lowest barriers found (gas phase, no zero-point energy; reactants and products apart; machine-learned potential)

Reactions of C#CC(O)PN.C=CC1=CO1

| product | barrier (kJ/mol) | reaction energy (kJ/mol) | kind |
|---|---|---|---|
| C=CC(=O)[C@@H]1C=C1[C@H](O)PN | 7 ± 3 | -342 ± 3 |  |

Reactions of CC1=C(Br)C1C

| product | barrier (kJ/mol) | reaction energy (kJ/mol) | kind |
|---|---|---|---|
| C/C=C(/C)[C]Br | 134 ± 2 | 98 ± 9 | ring opening |
| CC=C=C(C)Br | 162 ± 9 | -79 ± 2 |  |
| C=C1C(C)=C1Br.[H][H] | 323 ± 2 | 161 ± 2 | loss of hydrogen |
| C.C=C1C=C1Br | 385 ± 2 | 123 ± 2 | loss of methane |

Reactions of O/C(Cl)=C(\F)Br.S=C1CCCO1

| product | barrier (kJ/mol) | reaction energy (kJ/mol) | kind |
|---|---|---|---|
| O=C(Cl)[C@@](F)(Br)[C@]1(S)CCCO1 | 77 ± 4 | -132 ± 4 | addition |
| F/C(Br)=C(/Cl)OC1(S)CCCO1 | 109 ± 4 | -15 ± 4 | addition |
| O[C@@](Cl)(SC1=CCCO1)[C@@H](F)Br | 155 ± 4 | -65 ± 4 | addition |

Reactions of C1=NCON=C1.CB1CCC1F

| product | barrier (kJ/mol) | reaction energy (kJ/mol) | kind |
|---|---|---|---|
| C=N/C=C\N1OB(C)CCC1F | 145 ± 4 | -255 ± 4 |  |

Reactions of NOC1N(S)C(=O)N1CO

| product | barrier (kJ/mol) | reaction energy (kJ/mol) | kind |
|---|---|---|---|
| NO/C=[N+](CO)\C([O-])=N\S | 150 ± 3 | 73 ± 3 | ring opening |
| NO/C=N\S.O=C=NCO | 159 ± 3 | 45 ± 3 | retro-[2+2] cycloaddition |
| C=O.NOC1NC(=O)N1S | 222 ± 3 | 79 ± 3 | loss of formaldehyde |

Reactions of C=C(C#N)CCl.C=C(CC)N1C2N=S21

| product | barrier (kJ/mol) | reaction energy (kJ/mol) | kind |
|---|---|---|---|
| C/C=C(\CCC(C#N)CCl)N1C2N=S21 | 102 ± 4 | -105 ± 4 | addition |
| CCC1(N2C3N=S32)CN=C=C(CCl)C1 | 180 ± 4 | 66 ± 4 | [4+2] cycloaddition |

Reactions of C[C@@H](N)/C(=C/O)[C@H](Cl)CCl

| product | barrier (kJ/mol) | reaction energy (kJ/mol) | kind |
|---|---|---|---|
| CC(N)/C(C=O)=C/CCl.Cl | 85 ± 3 | 33 ± 3 | loss of hydrogen chloride |
| CC(N)C(/C=C\Cl)=C/O.Cl | 213 ± 3 | 64 ± 3 | loss of hydrogen chloride |
| C[C@@H](N)[C@H](C=O)[C@H](Cl)CCl | 259 ± 3 | -31 ± 3 | [1,3] hydrogen shift |
| C=C(Cl)/C(=C\O)C(C)N.Cl | 264 ± 3 | 58 ± 3 | loss of hydrogen chloride |
| CC(N)/C(C=O)=C\Cl.CCl | 271 ± 3 | 49 ± 3 | loss of chloromethane |
| CC(N)/C(C=O)=C/Cl.CCl | 287 ± 3 | 54 ± 3 | loss of chloromethane |
| CC(N)/C(C=O)=C(/Cl)CCl.[H][H] | 296 ± 3 | 110 ± 3 | loss of hydrogen |

Reactions of C=CC1C=C1Cl.CP(C)C=C=O

| product | barrier (kJ/mol) | reaction energy (kJ/mol) | kind |
|---|---|---|---|
| C=C[C@@H]1C(Cl)=CC(=O)[C@@H]1P(C)C | 153 ± 9 | -326 ± 4 |  |
| C=CC1C=C1C(=C=O)P(C)C.Cl | 162 ± 4 | -58 ± 4 |  |
| C=CC1=C(Cl)C1O/C=C\P(C)C | 165 ± 4 | -39 ± 4 | addition |

Reactions of C=N[C@@H](NC)[C@@](C)(O)CC

| product | barrier (kJ/mol) | reaction energy (kJ/mol) | kind |
|---|---|---|---|
| C/N=C/NC.CCC(C)=O | 183 ± 3 | -6 ± 3 |  |
| C=N.CCC(C)(O)/C=N/C | 201 ± 3 | 54 ± 3 |  |
| C/N=C/NC.C=C(O)CC | 218 ± 3 | 43 ± 3 |  |
| C=NC(NC)C(=C)CC.O | 306 ± 3 | 66 ± 3 | loss of water |
| C=NCNC.CCC(C)=O | 356 ± 3 | 50 ± 3 |  |
| CCC(C)(O)C1NCCN1 | 382 ± 3 | -66 ± 3 |  |
| C=NC(NC)C(C)=O.CC | 384 ± 3 | 42 ± 3 | loss of ethane |

Reactions of Cl[C@@H]1BO[C@@H]1Br.S=C1SCS1

| product | barrier (kJ/mol) | reaction energy (kJ/mol) | kind |
|---|---|---|---|
| C=[S+][BH-]1OC(Br)C1Cl.S=C=S | 106 ± 3 | 2 ± 3 |  |
| Cl[C@H]1[C@@H](Br)OBSC12SCS2 | 118 ± 3 | -193 ± 3 |  |
| S=C1SCSBO[C@H](Br)[C@@H]1Cl | 183 ± 3 | -136 ± 3 |  |

Reactions of CP[C@@](C)(F)[C@](C)(N)O

| product | barrier (kJ/mol) | reaction energy (kJ/mol) | kind |
|---|---|---|---|
| CPC(C)(F)C(C)=O.N | 181 ± 3 | 38 ± 3 | loss of ammonia |
| CPC(C)(F)C(C)=N.O | 237 ± 3 | 54 ± 3 | loss of water |
| C/P=C(/C)C(C)(N)O.F | 237 ± 3 | 76 ± 3 | loss of hydrogen fluoride |
| C=C(N)C(C)(F)PC.O | 243 ± 3 | 74 ± 3 | loss of water |
| CC(N)=O.CPC(C)F | 317 ± 3 | 7 ± 3 |  |
| C.CPC(C)(F)C(=N)O | 435 ± 3 | 46 ± 3 | loss of methane |

Reactions of FC/C(F)=C1/C=CC1

| product | barrier (kJ/mol) | reaction energy (kJ/mol) | kind |
|---|---|---|---|
| C=CC=C=C(F)CF | 181 ± 2 | 23 ± 2 | ring opening |
| C=C(F)C1=CC(F)C1 | 282 ± 2 | -33 ± 2 | [1,5] shift of a group |
| F/C=C(/F)C1=CCC1 | 342 ± 2 | -1 ± 2 | [1,5] hydrogen shift |
| FCC(F)C1=CC=C1 | 354 ± 2 | 150 ± 2 | [1,5] hydrogen shift |